[1,5] hydrogen shift, calculated (gas phase, electronic energies; closed-shell steps only; from a machine-learned potential)

barrier, reaction energy in kcal/mol
C/C(=C/S)C1=C[C@@H](C)C2=N[C@@H]12 → C/C(C=S)=C1/C[C@@H](C)C2=N[C@H]21: 20.9 ± 0.8, -6.8 ± 0.8
N#CC1=C(F)C(S)=CCN=N1 → N#CC1N=NC=CC(S)=C1F: 26.0 ± 0.8, 1.4 ± 0.8
N=C1/C(=C\CO)C1F → NC1=C(/C=C/O)C1F: 30.3 ± 0.6, -17.1 ± 0.6
C/C=C(CC=N)\N=C\CCl → C=C/C(CC=N)=N\CCCl: 37.1 ± 0.7, 2.7 ± 0.7
N#CC1=C(F)C(S)=CCN=N1 → N#CC1=NN=CC=C(S)C1F: 39.6 ± 0.8, -4.8 ± 0.8
C=C/N=C\C(=O)NCC → C=C=N/C=C(\O)NCC: 46.0 ± 0.6, 19.7 ± 0.6
NC1=C(F)C2=CCC2O1 → N[C@@H]1O[C@H]2C=CC2=C1F: 55.2 ± 0.6, 8.2 ± 0.6
C=C(CC(C)O)C1=CNC1=C → C=C(CC(C)O)C1=C(C)N=C1: 72.3 ± 0.8, 19.9 ± 0.8
COC1=C2C=CC2CO1 → COC1OCC2=CC=C21: 83.2 ± 0.4, 38.8 ± 0.4
Oc1ncco1 → O=C1N=CCO1: 102.7 ± 0.6, -3.3 ± 0.4